Computed reactions and their energies (gas phase, electronic energies; reactants and products apart; from a machine-learned potential, ±3 kJ/mol)

Reactions of C=NCC(C)S.CS/C=C(/C)Br
* CSC[C@@](C)(Br)C/N=C/[C@H](C)S, reaction energy -119 kJ/mol  (addition)

Reactions of Nc1ccc(C(=O)C2CO2)cc1
* Nc1ccc(C(=O)CC=O)cc1, reaction energy -105 kJ/mol
* N=C1C=CC(C(=O)C2CO2)=CC1, reaction energy 119 kJ/mol  ([1,3] hydrogen shift)

Reactions of C/C=N\CC(=O)CCCl
* CC1NC/C(=C/CCl)O1, reaction energy -7 kJ/mol
* CC1NC/C(=C\CCl)O1, reaction energy -4 kJ/mol
* C[C@@H]1N=C[C@@H](CCCl)O1, reaction energy -25 kJ/mol
* C/C=[NH+]\C=C(/[O-])CCCl, reaction energy 32 kJ/mol  ([1,2] hydrogen shift)
* C/C=N\C=C(\O)CCCl, reaction energy 24 kJ/mol  ([1,3] hydrogen shift)
* C/C=N\C/C(O)=C/CCl, reaction energy 31 kJ/mol  ([1,3] hydrogen shift)

Reactions of O=C1[C@H](O)C(=O)[C@]1(O)Br
* O=C1C(=O)[C@@](O)(Br)[C@H]1O, reaction energy -18 kJ/mol
* Br.O=C1C(=O)C(O)C1=O, reaction energy 70 kJ/mol  (loss of hydrogen bromide)
* O=C1[C@@H]2O[C@]2(O)[C@]1(O)Br, reaction energy 66 kJ/mol
* O=C1C(O)=C(O)C1(O)Br, reaction energy -50 kJ/mol